[3,3] sigmatropic shift, calculated (electronic energies, gas phase)

(reaction energy; kJ/mol)
- C=C1CC1(C)CN=S → C=NSCC1=C(C)C1: -11 ± 9
- CC1=C(N=S)[C@@](C)(N=O)[C@H]1Cl → CC1=C=NSO/N=C(\C)C1Cl: -17 ± 9
- CC=C=C(C)O/C=N/C → CC#CC(C)N(C)C=O: -86 ± 3
- C=CN(C)C(=O)C#CCl → C/N=C/CC(Cl)=C=C=O: 9 ± 3
- C=C=CC(C)C(O)=S → C#CCS/C(O)=C\C: 79 ± 2
- C=C(C)c1c[nH]oc1=O → C=C(C)C1(C=N)OC1=O: 31 ± 3